Calculated relative energies of isomers, kJ/mol (electronic energies, gas phase; best shapes found; ±3 kJ/mol)

NCC(CCCO)C(N)=O < N=C(O)C(CN)CCCO < NC/C(CCCO)=C(\N)O
0, 72, 121